Computed reactions, easiest found (gas phase, no zero-point energy; reactants and products apart; from a machine-learned potential)

From C=C1CC1C(O)=C=O
* C=C1C=C(O)C(=O)C1, Ea = 1.14 ± 0.01 eV, ΔE -2.80 ± 0.01 eV  ([3,3] sigmatropic shift)
* C[C@@]12C[C@@H]1C(=O)C2=O, Ea = 1.88 ± 0.02 eV, ΔE -1.53 ± 0.01 eV
* OC#COCC1=CC1, Ea = 3.17 ± 0.01 eV, ΔE 2.51 ± 0.01 eV  ([3,3] sigmatropic shift)

From OCO[C@@H]1[C@H]2O[C@@]12Cl
* O=C(Cl)/C=C\OCO, Ea = 0.81 ± 0.02 eV, ΔE -3.15 ± 0.03 eV

From FC1=NC1Br.[O-]C12[N+]#S1=C2Br
* [O-]C12N3[S+]1C2(Br)N1C(Br)C31F, Ea = 0.08 ± 0.09 eV, ΔE -2.05 ± 0.09 eV  ([3+2] cycloaddition)
* [O-]C12N3N4C(Br)C4(F)C1(Br)[S+]32, Ea = 0.41 ± 0.09 eV, ΔE -1.39 ± 0.09 eV  ([3+2] cycloaddition)
* O=C1N2S[C@@]1(Br)N=C(F)[C@H]2Br, Ea = 0.50 ± 0.10 eV, ΔE -3.62 ± 0.09 eV

From C=CC(S)O/C=C\Br
* O=CC(Br)C/C=C/S, Ea = 1.27 ± 0.02 eV, ΔE -0.87 ± 0.02 eV  ([3,3] sigmatropic shift)
* O=CC(Br)C/C=C\S, Ea = 1.51 ± 0.03 eV, ΔE -0.88 ± 0.02 eV  ([3,3] sigmatropic shift)
* C=CC=S.O=CCBr, Ea = 1.61 ± 0.02 eV, ΔE 0.09 ± 0.02 eV
* C=CC=S.O/C=C\Br, Ea = 1.96 ± 0.03 eV, ΔE 0.30 ± 0.02 eV
* C/C=C/S.O=C=CBr, Ea = 2.03 ± 0.02 eV, ΔE 0.43 ± 0.02 eV
* C=C=CS.O=CCBr, Ea = 2.36 ± 0.02 eV, ΔE 0.82 ± 0.02 eV
* O=C[C@@H](Br)[C@@H]1C[C@H]1S, Ea = 2.74 ± 0.03 eV, ΔE -0.52 ± 0.02 eV

From CCC1=C(C)[SiH](C)SCSN1
* CCC(=N)[C@@H](C)[Si@H](C)SC=S, Ea = 1.76 ± 0.04 eV, ΔE -0.14 ± 0.03 eV
* C=S.CCC1=C(C)[SiH](C)SN1, Ea = 1.80 ± 0.03 eV, ΔE 1.25 ± 0.03 eV
* C=[S+][SiH](C)/C(C)=C(/CC)N[S-], Ea = 2.39 ± 0.09 eV, ΔE 2.16 ± 0.09 eV  (ring opening)
* CC/C(N)=C(\C)[SiH](C)SC=S, Ea = 2.48 ± 0.03 eV, ΔE -0.03 ± 0.03 eV
* CCC1=NSCS[Si@@H](C)[C@@H]1C, Ea = 3.26 ± 0.03 eV, ΔE -0.09 ± 0.03 eV
* CC.CC1=C=NSCS[SiH]1C, Ea = 4.41 ± 0.03 eV, ΔE 1.43 ± 0.03 eV  (loss of ethane)

From C=CC(O/C=C\Cl)c1ccncc1
* O=CC(Cl)C/C=C\c1ccncc1, Ea = 1.58 ± 0.04 eV, ΔE -0.83 ± 0.04 eV  ([3,3] sigmatropic shift)